Calculated start, saddle point and product (gas phase, electronic energies; machine-learned potential, ±0.6 kcal/mol)

O=[N+]([O-])C1CC1=[SH+] → O=[N+](O)C1CC1=S ([1,5] hydrogen shift)

Start (Å)
C 0.669 -0.041 0.236
C -0.361 0.866 -0.218
C 0.573 0.364 -1.224
S -1.795 1.520 0.109
H 1.505 0.309 0.827
H 1.362 1.016 -1.579
H 0.158 -0.320 -1.959
H -1.834 1.148 1.410
O -0.698 -1.317 1.570
N 0.158 -1.366 0.702
O 0.651 -2.339 0.184

Saddle point (Å), 10 kcal/mol above the start
C 0.655 0.027 0.188
C -0.326 0.974 -0.301
C 0.616 0.449 -1.291
S -1.815 1.340 0.181
H 1.510 0.346 0.771
H 1.491 1.019 -1.579
H 0.184 -0.175 -2.063
H -1.471 0.232 1.252
O -0.920 -0.924 1.582
N 0.033 -1.177 0.778
O 0.430 -2.271 0.541

Product (Å), 3 kcal/mol from the start
C 0.619 0.110 0.202
C -0.411 1.017 -0.347
C 0.556 0.436 -1.288
S -1.798 1.685 0.043
H 1.438 0.453 0.823
H 1.391 1.019 -1.653
H 0.172 -0.307 -1.978
H -1.243 -0.123 1.533
O -0.914 -1.061 1.573
N 0.088 -1.161 0.717
O 0.488 -2.227 0.436

Bond lengths, start to saddle to product (Å; atoms in order): S4-H8 1.35, 1.58, 2.41; H8-O9 2.72, 1.32, 0.99


CO/C(Br)=C(/C)SCO → C=O.COC(Br)C(C)=S (loss of formaldehyde)

Start (Å)
C -1.633 1.463 -0.775
O -0.266 1.207 -0.439
C -0.089 0.621 0.769
Br -0.445 1.789 2.238
C 0.396 -0.612 0.961
C 0.675 -1.175 2.327
S 0.860 -1.772 -0.278
C 0.773 -0.946 -1.895
O 1.672 0.099 -2.084
H -1.623 1.901 -1.767
H -2.197 0.530 -0.776
H -2.070 2.161 -0.063
H 1.693 -0.936 2.634
H 0.578 -2.259 2.309
H -0.013 -0.776 3.066
H -0.255 -0.649 -2.088
H 1.044 -1.752 -2.576
H 1.309 0.853 -1.610

Saddle point (Å), 39 kcal/mol above the start
C -2.146 0.918 -0.524
O -0.752 1.110 -0.767
C 0.043 0.731 0.276
Br 0.056 2.027 1.724
C 0.171 -0.642 0.632
C 0.610 -1.050 2.002
S 0.174 -1.740 -0.631
C 1.496 -0.475 -1.952
O 2.012 0.463 -1.263
H -2.659 1.255 -1.418
H -2.358 -0.137 -0.349
H -2.462 1.514 0.333
H 1.559 -0.566 2.241
H 0.738 -2.127 2.048
H -0.114 -0.718 2.746
H 0.740 -0.238 -2.698
H 2.110 -1.360 -2.123
H 1.191 0.783 -0.325

Product (Å), 13 kcal/mol from the start
C -2.226 0.942 -0.699
O -0.801 1.018 -0.745
C -0.110 0.726 0.393
Br -0.780 1.761 1.971
C -0.005 -0.727 0.813
C 0.909 -0.976 1.974
S -0.733 -1.922 -0.004
C 1.894 -0.475 -2.187
O 2.450 -0.221 -1.145
H -2.552 0.924 -1.733
H -2.567 0.043 -0.194
H -2.620 1.825 -0.198
H 1.785 -0.331 1.912
H 1.212 -2.017 1.991
H 0.393 -0.738 2.904
H 0.797 -0.472 -2.267
H 2.467 -0.719 -3.093
H 0.900 1.106 0.264

Bond lengths, start to saddle to product (Å; atoms in order): S7-C8 1.82, 2.26, 3.71; O9-H18 0.96, 1.29, 2.48; C3-H18 2.77, 1.30, 1.09


C[SiH2]C(C)OCSN → CC[SiH](C)OCSN

Start (Å)
C -0.885 1.939 -1.688
Si -0.580 0.102 -1.859
C 0.365 -0.695 -0.412
C 0.841 -2.087 -0.793
O -0.408 -0.868 0.788
C -0.785 0.313 1.440
S 0.587 1.284 2.110
N 1.298 0.228 3.226
H -1.083 2.373 -2.668
H -0.012 2.440 -1.271
H -1.741 2.162 -1.052
H -1.856 -0.624 -2.038
H 0.264 -0.126 -3.054
H 1.236 -0.072 -0.179
H 1.388 -2.534 0.037
H 1.500 -2.042 -1.659
H -0.001 -2.735 -1.030
H -1.329 1.003 0.787
H -1.437 0.006 2.257
H 1.581 -0.636 2.785
H 0.681 0.027 4.003

Saddle point (Å), 58 kcal/mol above the start
C -0.874 1.809 -1.308
Si -0.589 -0.026 -1.520
C 0.935 -0.881 -1.008
C 1.240 -2.314 -1.188
O -0.894 -0.592 0.201
C -1.021 0.159 1.359
S 0.456 1.204 1.725
N 0.770 0.956 3.367
H -1.214 2.233 -2.252
H 0.064 2.306 -1.049
H -1.603 2.051 -0.534
H -1.666 -0.858 -2.089
H 0.245 0.096 -2.883
H 1.735 -0.298 -0.548
H 1.386 -2.760 -0.202
H 2.194 -2.424 -1.710
H 0.458 -2.850 -1.719
H -1.895 0.813 1.291
H -1.123 -0.492 2.231
H 0.973 -0.006 3.599
H 0.052 1.329 3.968

Product (Å), -45 kcal/mol from the start
C -1.118 1.694 -1.482
Si -0.820 -0.061 -0.943
C 0.955 -0.570 -1.195
C 1.224 -2.029 -0.813
O -1.273 -0.288 0.635
C -1.249 0.705 1.624
S 0.387 1.400 1.947
N 1.296 0.075 2.471
H -0.933 1.787 -2.553
H -0.452 2.387 -0.966
H -2.148 2.000 -1.298
H -1.683 -0.989 -1.704
H 1.205 -0.412 -2.249
H 1.601 0.106 -0.627
H 0.947 -2.227 0.225
H 2.273 -2.293 -0.934
H 0.636 -2.710 -1.429
H -1.866 1.569 1.354
H -1.640 0.264 2.539
H 1.322 -0.659 1.776
H 0.965 -0.294 3.352

Changing bonds at start, saddle and product (Å; atoms numbered as listed): Si2-H13 1.48, 1.60, 2.43; C3-O5 1.44, 2.21, 2.90; Si2-O5 2.82, 1.84, 1.66; C3-H13 2.70, 2.22, 1.09